Loss of carbon dioxide, calculated (gas phase, no zero-point energy; products apart; closed-shell steps only; from a machine-learned potential, ±0.5 kcal/mol)

barrier, reaction energy in kcal/mol
O=C(O)CC(=O)OC(=O)O | O=C(O)CC(=O)O.O=C=O | 8 | -15
C[Si](C)(C)OC(=O)CC(=O)O | C=C(O)O[Si](C)(C)C.O=C=O | 33 | 19
O=C(O)CC(=O)OC1CC1 | C=C(O)OC1CC1.O=C=O | 33 | 17
O=C(O)CC(=O)Oc1ccc(Cl)cc1 | C=C(O)Oc1ccc(Cl)cc1.O=C=O | 34 | 17
O=C(O)CC(=O)Oc1cccs1 | C=C(O)Oc1cccs1.O=C=O | 34 | 17
CC#COC(=O)CC(=O)O | C=C(O)OC#CC.O=C=O | 34 | 16
O=C(O)CC(=O)OC1CO1 | C=C(O)OC1CO1.O=C=O | 34 | 16
CC(=O)OOC(=O)CC(=O)O | C=C(O)OOC(C)=O.O=C=O | 34 | 18
O=C(O)CC(=O)OF | C=C(O)OF.O=C=O | 35 | 16
O=C(O)CC(=O)OOC(F)(F)F | C=C(O)OOC(F)(F)F.O=C=O | 35 | 15
CS(=O)OC(=O)CC(=O)O | C=C(O)OS(C)=O.O=C=O | 36 | 14
O=C(O)CC(=O)OC(F)F | CC(=O)OC(F)F.O=C=O | 74 | -9
C=C(C)OC(=O)CC(=O)O | C=C(C)OC(C)=O.O=C=O | 74 | -8
O=C(O)CC(=O)OC1CO1 | CC(=O)OC1CO1.O=C=O | 74 | -9
O=C(O)COC(=O)CC(=O)O | CC(=O)OCC(=O)O.O=C=O | 76 | -9